Calculated barriers for different R in [R]C1=CCC1 with acetic acid (addition) (gas phase, no zero-point energy; relative to separate molecules; lowest routes found)

R = 2-thienyl: C1=C(c2cccs2)CC1.CC(=O)O → CC(=O)O[C@@H]1CC[C@H]1c1cccs1

R,barrier / kJ/mol,reaction energy / kJ/mol
4-fluorophenyl,149 ± 4,-70 ± 4
dihydroxyboryl,126 ± 3,-103 ± 3
dimethylphosphino,149 ± 3,-81 ± 3
silyl,127 ± 3,-82 ± 3
carboxy,119 ± 2,-85 ± 2
2-thienyl,150 ± 4,-70 ± 4
aminomethyl,150 ± 3,-84 ± 3
difluoromethyl,136 ± 3,-100 ± 3
H,137 ± 1,-91 ± 1